Lowest calculated barriers found (gas phase, no zero-point energy; reactants and products apart; closed-shell steps only; from a machine-learned potential)

OC1(CBr)CCCCS1
- O=C(CBr)CCCCS: barrier 213 ± 3 kJ/mol; ΔE 48 ± 3 kJ/mol
- Br.O=C1CCCCCS1: barrier 252 ± 3 kJ/mol; ΔE 34 ± 3 kJ/mol
- Br/C=C1/CCCCS1.O: barrier 285 ± 3 kJ/mol; ΔE 72 ± 3 kJ/mol
- BrCC1=CCCCS1.O: barrier 304 ± 3 kJ/mol; ΔE 61 ± 3 kJ/mol
- Br/C=C1\CCCCS1.O: barrier 313 ± 3 kJ/mol; ΔE 69 ± 3 kJ/mol
- OCCCCC(=S)CBr: barrier 328 ± 3 kJ/mol; ΔE 96 ± 3 kJ/mol
- C=CCCC(O)(S)CBr: barrier 346 ± 9 kJ/mol; ΔE 102 ± 3 kJ/mol
- CCCCSC(=O)CBr: barrier 376 ± 3 kJ/mol; ΔE 23 ± 3 kJ/mol
- CBr.O=C1CCCCS1: barrier 412 ± 3 kJ/mol; ΔE 44 ± 3 kJ/mol

CN1CCCOO1
- C=NCCCOO: barrier 265 ± 2 kJ/mol; ΔE -62 ± 2 kJ/mol

C=C1CC(F)O1.O=C=CC(F)=S
- O=C=C[C@@](F)(S)CC1=C[C@H](F)O1: barrier 133 ± 4 kJ/mol; ΔE -6 ± 4 kJ/mol
- O=C(CC(F)=S)CC1=CC(F)O1: barrier 152 ± 4 kJ/mol; ΔE -47 ± 4 kJ/mol
- O=C=C=C(F)SC[C@@H]1C[C@H](F)O1: barrier 182 ± 4 kJ/mol; ΔE -12 ± 4 kJ/mol

CCC(ON)N(C#N)C(=S)Cl
- C/C=C/ON.N#C/N=C(/S)Cl: barrier 151 ± 3 kJ/mol; ΔE 117 ± 3 kJ/mol
- C/C=C\ON.N=C=NC(=S)Cl: barrier 177 ± 3 kJ/mol; ΔE 134 ± 3 kJ/mol
- C/C=C/ON.N=C=NC(=S)Cl: barrier 182 ± 3 kJ/mol; ΔE 135 ± 3 kJ/mol
- CCC1ONC(=N)N1C(=S)Cl: barrier 263 ± 3 kJ/mol; ΔE -45 ± 3 kJ/mol

C=CN(C)NC
- C/C=N/C.C=N: barrier 181 ± 2 kJ/mol; ΔE -31 ± 2 kJ/mol
- C/C=N\C.C=N: barrier 210 ± 3 kJ/mol; ΔE -16 ± 2 kJ/mol
- [CH2-]/[N+](=C\C)NC: barrier 212 ± 2 kJ/mol; ΔE 114 ± 2 kJ/mol
- C=CNC.C=N: barrier 313 ± 2 kJ/mol; ΔE -13 ± 2 kJ/mol

CSC(O)OC=C=C=C=O
- CSC=O.O=C=C=CC=O: barrier 139 ± 4 kJ/mol; ΔE -54 ± 3 kJ/mol
- CSC=O.O=C=C=C=CO: barrier 157 ± 3 kJ/mol; ΔE 11 ± 3 kJ/mol
- CS.O=C=C=C=COC=O: barrier 177 ± 3 kJ/mol; ΔE 7 ± 3 kJ/mol

C/C=C1/CN(C)SCO1
- C=NSCOC(=C)CC: barrier 233 ± 3 kJ/mol; ΔE 47 ± 3 kJ/mol
- CC1CSN(C)CC1=O: barrier 242 ± 9 kJ/mol; ΔE -84 ± 3 kJ/mol
- C/C=C(/C=N/C)OCS: barrier 256 ± 9 kJ/mol; ΔE -4 ± 3 kJ/mol
- C/C=C/CN(C)SC=O: barrier 438 ± 3 kJ/mol; ΔE -14 ± 3 kJ/mol

CC1(F)C[SiH2]C1(C)C
- CC(C)=C(C)C[SiH2]F: barrier 141 ± 2 kJ/mol; ΔE -186 ± 2 kJ/mol
- C=C(F)C[SiH2]C(C)C: barrier 405 ± 3 kJ/mol; ΔE 6 ± 2 kJ/mol